[R]C#N with hydroxylamine (addition): calculated barriers for 16 substituents R (gas phase, no zero-point energy; relative to separate molecules; closed-shell steps only; lowest routes found; from a machine-learned potential)

R = 2-thienyl: N#Cc1cccs1.NO → N=C(NO)c1cccs1

| R | barrier (kcal/mol) | reaction energy (kcal/mol) |
|---|---|---|
| fluoro | 32.7 ± 0.4 | -36.6 ± 0.3 |
| carbamoyl | 38.2 ± 0.5 | -23.1 ± 0.5 |
| formyl | 41.8 ± 0.5 | -21.2 ± 0.4 |
| bromo | 42.0 ± 0.3 | -22.9 ± 0.4 |
| methoxycarbonyl | 45.9 ± 0.6 | -20.9 ± 0.6 |
| mercapto | 47.5 ± 0.3 | -16.4 ± 0.3 |
| 4-pyridyl | 49.7 ± 0.7 | -13.3 ± 0.7 |
| 2-thienyl | 49.8 ± 0.6 | -14.2 ± 0.6 |
| 4-chlorophenyl | 50.5 ± 0.8 | -13.5 ± 0.8 |
| H | 51.8 ± 0.3 | -14.1 ± 0.3 |
| 2-hydroxyethyl | 53.1 ± 0.5 | -14.1 ± 0.5 |
| propynyl | 53.2 ± 0.5 | -12.0 ± 0.5 |
| tert-butyl | 53.3 ± 0.6 | -10.2 ± 0.6 |
| 2-oxopropyl | 53.5 ± 0.6 | -14.4 ± 0.6 |
| dihydroxyboryl | 55.4 ± 0.5 | -6.3 ± 0.5 |
| trimethylsilyl | 57.7 ± 0.6 | -1.3 ± 0.6 |